Calculated reactions, lowest barriers found (gas phase, no zero-point energy; relative to separate molecules; products apart, ions in contact; closed-shell steps only; from a machine-learned potential)

reactant: C=C[C@@H]1[C@@H]2CCC[C@@]1(C)C2
product: C/C=C\C1CCC=C(C)C1
reaction energy: -10.2 ± 0.4 kcal/mol
barrier: 47.2 ± 0.5 kcal/mol

reactant: C=C[C@@H]1[C@@H]2CCC[C@@]1(C)C2
product: C=C1CCCC(/C=C/C)C1
reaction energy: -9.1 ± 0.4 kcal/mol
barrier: 51.9 ± 0.4 kcal/mol

reactant: C=C[C@@H]1[C@@H]2CCC[C@@]1(C)C2
product: C/C=C/C1(C)CC=CCC1
reaction energy: -9.1 ± 0.4 kcal/mol
barrier: 61.0 ± 0.4 kcal/mol

reactant: C=C[C@@H]1[C@@H]2CCC[C@@]1(C)C2
product: C=C[C@H]1C(=C)CCC[C@@H]1C
reaction energy: -7.8 ± 0.4 kcal/mol
barrier: 93.0 ± 0.4 kcal/mol

reactant: CC(=O)C(=O)B1CC(=O)C1
product: C=[B-]1CC(=O)[O+]=C1C(C)=O
reaction energy: -1.2 ± 0.7 kcal/mol
barrier: 22.4 ± 0.7 kcal/mol

reactant: CC(=O)C(=O)B1CC(=O)C1
product: CC(=O)C12CC(=O)CB1O2
reaction energy: -15.1 ± 0.7 kcal/mol
barrier: 41.9 ± 0.7 kcal/mol

reactant: CC(=O)C(=O)B1CC(=O)C1
product: CC(=O)/C=B/C(=O)C(C)=O
reaction energy: +13.7 ± 0.7 kcal/mol
barrier: 56.4 ± 0.7 kcal/mol

reactant: CN(S)OP.S=CC1=NCC1
product: CN([S-])OP.S=CC1=[NH+]CC1
reaction energy: +7.2 ± 2.1 kcal/mol
barrier: 15.9 ± 0.8 kcal/mol

reactant: CC(C)([SiH3])/C(=C\F)CN
product: CC1(C)[SiH2]C1(CN)CF
reaction energy: +7.2 ± 0.7 kcal/mol
barrier: 58.2 ± 0.7 kcal/mol

reactant: CC(C)([SiH3])/C(=C\F)CN
product: CC(C)([SiH3])C1(CF)CN1
reaction energy: +7.2 ± 0.6 kcal/mol
barrier: 74.4 ± 0.6 kcal/mol

reactant: CC(C)([SiH3])/C(=C\F)CN
product: C/C(=C/F)C(C)(C)[SiH2]N
reaction energy: -30.4 ± 0.6 kcal/mol
barrier: 82.1 ± 0.7 kcal/mol

reactant: N#COC1OS1.SCC1=NS1
product: N#COC1N=C(CS)SSO1
reaction energy: -73.8 ± 0.8 kcal/mol
barrier: 38.2 ± 0.8 kcal/mol

reactant: CC(=O)[C@@H](C)[C@](C)(N)Cl
product: C=C(N)C(C)C(C)=O.Cl
reaction energy: +18.3 ± 0.6 kcal/mol
barrier: 25.9 ± 0.6 kcal/mol

reactant: CC(=O)[C@@H](C)[C@](C)(N)Cl
product: CC(=N)C(C)C(C)=O.Cl
reaction energy: +15.4 ± 0.6 kcal/mol
barrier: 31.6 ± 0.7 kcal/mol

reactant: CC(=O)[C@@H](C)[C@](C)(N)Cl
product: C/C=C(/C)O.CC(=N)Cl
reaction energy: +28.1 ± 0.6 kcal/mol
barrier: 55.1 ± 0.7 kcal/mol

reactant: CC(=O)[C@@H](C)[C@](C)(N)Cl
product: C/C(O)=C(/C)C(C)(N)Cl
reaction energy: +13.8 ± 0.6 kcal/mol
barrier: 71.1 ± 0.7 kcal/mol

reactant: CC(=O)[C@@H](C)[C@](C)(N)Cl
product: C.CC(=N)C(C)C(=O)Cl
reaction energy: +14.7 ± 0.6 kcal/mol
barrier: 72.7 ± 0.7 kcal/mol

reactant: CCC1=NOC1ON
product: CC/C(=C\ON)N=O
reaction energy: +1.1 ± 0.6 kcal/mol
barrier: 26.9 ± 0.6 kcal/mol

reactant: CCC1=NOC1ON
product: CCC#N.NOC=O
reaction energy: -54.2 ± 0.6 kcal/mol
barrier: 39.0 ± 2.1 kcal/mol

reactant: CCC1=NOC1ON
product: CCC1=CON1.N=O
reaction energy: +44.6 ± 0.6 kcal/mol
barrier: 61.4 ± 0.6 kcal/mol

reactant: C/C=C1\C(=O)NC1C
product: C=CC1=C(O)NC1C
reaction energy: +26.9 ± 0.6 kcal/mol
barrier: 48.9 ± 0.6 kcal/mol

reactant: C/C=C1\C(=O)NC1C
product: C/C=C1\C(O)=NC1C
reaction energy: +14.8 ± 0.6 kcal/mol
barrier: 62.9 ± 0.6 kcal/mol

reactant: C/C=C1\C(=O)NC1C
product: CC=C=C=O.CC=N
reaction energy: +48.6 ± 0.6 kcal/mol
barrier: 66.9 ± 0.6 kcal/mol

reactant: C/C=C1\C(=O)NC1C
product: C/C=C/C(C)N=C=O
reaction energy: -7.2 ± 0.6 kcal/mol
barrier: 91.4 ± 0.6 kcal/mol

reactant: C/C=C1\C(=O)NC1C
product: CCC(=C=O)C(C)=N
reaction energy: +3.7 ± 0.6 kcal/mol
barrier: 97.2 ± 2.1 kcal/mol

reactant: C=C1[C@@H](C)CO[Si@]1(C)O
product: C=CC(C)CO[Si](C)=O
reaction energy: +29.4 ± 0.6 kcal/mol
barrier: 60.4 ± 0.7 kcal/mol

reactant: C=C1[C@@H](C)CO[Si@]1(C)O
product: C.C=C1C(C)CO[Si]1=O
reaction energy: +38.8 ± 0.6 kcal/mol
barrier: 65.3 ± 0.7 kcal/mol

reactant: C=C1[C@@H](C)CO[Si@]1(C)O
product: C[C@H]1CO[Si@]2(C)O[C@]12C
reaction energy: +31.9 ± 0.6 kcal/mol
barrier: 71.8 ± 0.6 kcal/mol

reactant: C=C1[C@@H](C)CO[Si@]1(C)O
product: C=C[Si](C)(O)O/C=C/C
reaction energy: +13.9 ± 0.6 kcal/mol
barrier: 79.2 ± 0.8 kcal/mol

reactant: C=C1[C@@H](C)CO[Si@]1(C)O
product: C=C(C)C(=C)[Si](C)(O)O
reaction energy: -0.3 ± 0.6 kcal/mol
barrier: 81.0 ± 0.6 kcal/mol

reactant: SN1CCSC1
product: CC[N+](=S)C[S-]
reaction energy: +34.5 ± 2.0 kcal/mol
barrier: 80.4 ± 2.1 kcal/mol

reactant: SN1CCSC1
product: SC1CSCN1
reaction energy: -9.3 ± 0.4 kcal/mol
barrier: 88.8 ± 2.0 kcal/mol

reactant: SN1CCSC1
product: [CH2-][S+]1CCNS1
reaction energy: +34.8 ± 0.4 kcal/mol
barrier: 94.1 ± 0.4 kcal/mol

reactant: SN1CCSC1
product: CCSCN=S
reaction energy: +23.8 ± 2.0 kcal/mol
barrier: 119.3 ± 0.5 kcal/mol

reactant: C/[O+]=C(\C)C[N+](=O)[O-]
product: C=C(C[N+](=O)O)OC
reaction energy: +6.7 ± 0.6 kcal/mol
barrier: 18.9 ± 0.6 kcal/mol

reactant: C/[O+]=C(\C)C[N+](=O)[O-]
product: CO/C(C)=C/[N+](=O)O
reaction energy: -8.5 ± 0.6 kcal/mol
barrier: 42.2 ± 0.6 kcal/mol

reactant: C/[O+]=C(\C)C[N+](=O)[O-]
product: COC1CO[N+](=O)C1
reaction energy: +2.1 ± 0.6 kcal/mol
barrier: 45.5 ± 0.6 kcal/mol

reactant: C/[O+]=C(\C)C[N+](=O)[O-]
product: C/[O+]=C(\C)CON=O
reaction energy: -6.2 ± 0.6 kcal/mol
barrier: 55.1 ± 0.6 kcal/mol

reactant: C/[O+]=C(\C)C[N+](=O)[O-]
product: CO[N+](=O)CC(C)=O
reaction energy: -5.4 ± 0.6 kcal/mol
barrier: 61.4 ± 0.6 kcal/mol

reactant: O=C(F)[C@@H]1[C@H]2CN21
product: C=N/C=C/C(=O)F
reaction energy: -29.5 ± 0.5 kcal/mol
barrier: 33.6 ± 2.1 kcal/mol

reactant: O=C(F)[C@@H]1[C@H]2CN21
product: C=C/N=C\C(=O)F
reaction energy: -23.8 ± 0.5 kcal/mol
barrier: 37.8 ± 0.5 kcal/mol

reactant: O=C(F)[C@@H]1[C@H]2CN21
product: CC1=NC1C(=O)F
reaction energy: -18.4 ± 0.5 kcal/mol
barrier: 57.3 ± 2.1 kcal/mol